Loss of hydrogen: 6 computed examples (electronic energies, gas phase; products apart; closed-shell steps only; ±0.5 kcal/mol)

(reaction energy, barrier; kcal/mol)
OCC(Br)C(F)(F)F → O=CC(Br)C(F)(F)F.[H][H]: 30, 100
FC1=C(F)CCC1 → FC1=CCC=C1F.[H][H]: 32, 67
O/C(Cl)=C\C(F)Cl → O=C(Cl)/C=C(\F)Cl.[H][H]: 22, 63
OCC(F)Br → O=CC(F)Br.[H][H]: 31, 98
C/C(F)=C(\S)CBr → C=C(F)C(=S)CBr.[H][H]: 38, 60
CCCC(C)S → CCCC(C)=S.[H][H]: 31, 80